Addition, calculated reaction energy (gas phase, electronic energies; relative to separate molecules; machine-learned potential, ±0.8 kcal/mol)

(reaction energy; kcal/mol)
- C/C(Br)=C(\N)F.NC1C=C1CO → C[C@@](Br)(C(=N)F)[C@@]1(CO)C[C@H]1N: -53
- C=P.O=C1C=C(c2ccc(Cl)cc2)C(=O)O1 → C=PC1(c2ccc(Cl)cc2)CC(=O)OC1=O: -22
- N.O=C1C=C([SiH3])C(=O)O1 → NC1(O)OC(=O)C=C1[SiH3]: -4
- CC(=O)C1=CC(=O)OC1=O.F → CC(=O)C1=CC(O)(F)OC1=O: -3
- O=C1C=C(S)C(=O)O1.[N-]=[N+]=N → [N-]=[N+]=N[C@@H]1C(=O)OC(=O)[C@H]1S: -6
- C=CO.NCC1=CC(=O)OC1=O → C=COC1(O)OC(=O)C=C1CN: -3
- C=CC1=CC(=O)OC1=O.S → O=C1C=C(CCS)C(=O)O1: -19
- CC#CC1=CC(=O)OC1=O.c1c[nH]cn1 → CC=C=C1C(=O)OC(=O)C1c1ncc[nH]1: -25
- C/C=N/NC=N.CS/C=C(/N)Cl → C/C=N/N=C\NC(N)(Cl)CSC: -21
- C=CO.O=C1C=C(C(=O)O)C(=O)O1 → C=CO[C@@H]1C(=O)OC(=O)[C@H]1C(=O)O: -10
- B.O=C1C=C(C(F)(F)F)C(=O)O1 → BOC1=CC(C(F)(F)F)C(=O)O1: -45
- CO.O=C1C=C(OC(F)(F)F)C(=O)O1 → CO[C@@H]1C(=O)OC(=O)[C@H]1OC(F)(F)F: -11
- F.NCC1=CC(=O)OC1=O → NCC1(F)CC(=O)OC1=O: -8
- O=C1C=CC(=O)O1.c1cc[nH]c1 → O=C1CC(c2ccc[nH]2)C(=O)O1: -27
- CC(=O)C1=CC(=O)OC1=O.F → CC(=O)[C@@H]1C(=O)OC(=O)[C@H]1F: -6